Easiest reactions found, calculated (gas phase, electronic energies; products apart; closed-shell steps only; from a machine-learned potential)

{"reactant": "[O-]C1=C(CO)[OH+]C(O)N1", "reactions_kcal_mol": [{"product": "C=C1OC(O)NC1=O.O", "reaction_energy": -56.7, "barrier": 6.8, "error": 0.6, "type": "loss of water"}, {"product": "O=C(/C=C/O)NC(O)O", "reaction_energy": -60.6, "barrier": 18.6, "error": 0.6}, {"product": "O.[O-]c1[nH+]coc1CO", "reaction_energy": -27.6, "barrier": 27.6, "error": 0.6, "type": "loss of water"}]}

---

{"reactant": "CCCC#CCCCN", "reactions_kcal_mol": [{"product": "C=C.C=C=CCCCN", "reaction_energy": 29.7, "barrier": 61.7, "error": 0.7, "type": "loss of ethylene"}, {"product": "CCCC1=CCCCN1", "reaction_energy": -31.0, "barrier": 85.2, "error": 2.1}, {"product": "C=N.CCC#CCCC", "reaction_energy": 21.6, "barrier": 105.5, "error": 0.6}, {"product": "CCC/C=C1\\CC1CN", "reaction_energy": 6.4, "barrier": 105.6, "error": 0.6}]}